[4+2] cycloaddition, calculated (gas phase, electronic energies; relative to separate molecules; machine-learned potential)

reaction energy, barrier in kJ/mol
C#CC#CCBr.CC(O)NC=S → C[C@@H](O)N[C@H]1C=C=C=C(CBr)S1: 33 ± 4, 127 ± 4
C#CC#CCBr.CC(O)NC=S → C[C@@H](O)N[C@H]1SC=C=C=C1CBr: 27 ± 4, 122 ± 4
C/C(Br)=C(/N)F.CC(C)=NC=S → CC1(C)N=CS[C@@](C)(Br)[C@]1(N)F: -137 ± 4, 125 ± 4
BCC=S.C/C=C/C(C)C → CC(C)[C@@H]1[BH2-]CC=[S+][C@H]1C: -84 ± 3, 29 ± 3
C/C=C/C=S.C=C=CC(N)S → C[C@@H]1C=CSC/C1=C\[C@@H](N)S: -209 ± 3, 79 ± 3
C=C/C(N)=C/C.F/C=C1/C=CS1 → C[C@@H]1C(N)=CC[C@@H]2/C(=C/F)S[C@H]12: -203 ± 4, 74 ± 4
C#CC(=C)O.C=C1ON(C)S1 → CN1OC2(C=C=C(O)CC2)S1: -83 ± 3, 160 ± 3
C=C(F)C(C)F.CC(=S)n1ccnc1 → CC(=S)N1[C@@H]2C[C@@](F)([C@@H](C)F)[C@H]1C=N2: -53 ± 4, 97 ± 4
CC(S)(Cl)C=N.S=NC#CCCl → C[C@@](S)(Cl)[C@H]1NSN=C=C1CCl: -167 ± 9, 2 ± 9
C=C/C(N)=C/C.F/C=C1/C=CS1 → C[C@@H]1C(N)=CC[C@H](F)[C@@]12C=CS2: -205 ± 4, 94 ± 4
C=C(Br)N=C=N.S=C1COCS1 → N=C1N=C(Br)CC2(COCS2)S1: -142 ± 4, 108 ± 4
C=C(Br)N=C=N.S=C1COCS1 → N=C1N=C(Br)CSC12COCS2: -135 ± 4, 134 ± 4